Computed reactant, transition state and product (gas phase, electronic energies; ±2 kJ/mol)

C[C@H]1[C@H](C)S[C@@]1(C)O → CC(=O)[C@@H](C)[C@H](C)S

20
reactant, positions in Å
C 0.11 1.59 -1.94
C -0.60 0.64 -1.01
S -1.35 1.39 0.49
C -0.51 -0.10 1.18
C 0.30 0.11 2.43
O -1.41 -1.15 1.45
C 0.29 -0.27 -0.14
C 0.52 -1.68 -0.63
H 0.62 1.04 -2.73
H -0.60 2.28 -2.42
H 0.84 2.18 -1.39
H -1.35 0.06 -1.55
H -0.36 0.39 3.25
H 1.05 0.88 2.29
H 0.79 -0.83 2.70
H -2.15 -1.07 0.84
H 1.25 0.24 -0.01
H 1.12 -2.25 0.08
H 1.04 -1.67 -1.59
H -0.42 -2.21 -0.76

20
transition state, 154 kJ/mol above the reactant
C -0.06 1.45 -2.03
C -0.77 0.65 -0.95
S -1.72 1.70 0.21
C -0.40 -0.29 1.30
C 0.47 -0.40 2.50
O -1.61 -0.74 1.44
C 0.22 -0.09 -0.05
C 0.69 -1.44 -0.59
H 0.56 0.82 -2.67
H -0.79 1.97 -2.65
H 0.58 2.21 -1.57
H -1.45 -0.06 -1.43
H -0.12 -0.41 3.41
H 1.20 0.40 2.51
H 1.02 -1.35 2.43
H -2.14 -0.05 0.83
H 1.08 0.56 0.09
H 1.45 -1.90 0.04
H 1.13 -1.31 -1.58
H -0.15 -2.13 -0.68

20
product, -26 kJ/mol relative to the reactant
C -0.23 1.07 -2.17
C -0.81 0.57 -0.86
S -1.58 2.02 -0.05
C -0.38 -0.56 1.35
C 0.48 -0.46 2.58
O -1.50 -1.02 1.39
C 0.23 -0.08 0.05
C 0.89 -1.30 -0.61
H 0.18 0.24 -2.75
H -0.99 1.55 -2.77
H 0.57 1.79 -1.99
H -1.61 -0.15 -1.05
H 0.04 -1.02 3.40
H 0.56 0.59 2.86
H 1.49 -0.81 2.38
H -2.31 1.33 0.84
H 1.00 0.66 0.28
H 1.55 -1.81 0.09
H 1.49 -1.01 -1.47
H 0.13 -2.01 -0.93

Bond lengths, start to saddle to product (Å; atoms in order): S3-C4 1.85, 2.63, 3.17; O6-H16 0.96, 1.06, 2.54; S3-H16 2.61, 1.91, 1.34


CC/C=C(\F)NCC → C=C.CCCC(=N)F (loss of ethylene)

20
reactant, positions in Å
C -3.29 -0.60 0.38
C -1.90 -1.10 -0.03
C -0.82 -0.17 0.42
C -0.01 0.50 -0.39
F -0.11 0.33 -1.74
N 0.98 1.40 0.00
C 2.34 1.05 -0.45
C 2.84 -0.18 0.28
H -3.34 -0.47 1.47
H -4.06 -1.30 0.09
H -3.50 0.36 -0.08
H -1.86 -1.23 -1.11
H -1.73 -2.09 0.41
H -0.68 -0.00 1.47
H 0.74 2.34 -0.30
H 2.38 0.90 -1.53
H 2.97 1.90 -0.21
H 3.85 -0.42 -0.04
H 2.84 -0.02 1.35
H 2.21 -1.04 0.06

20
transition state, 202 kJ/mol above the reactant
C -2.78 -1.03 0.32
C -1.31 -1.23 -0.02
C -0.47 -0.04 0.35
C -0.24 1.02 -0.54
F -0.59 0.81 -1.84
N 0.58 1.99 -0.25
C 2.44 1.11 -0.07
C 2.25 -0.23 0.30
H -2.91 -0.84 1.39
H -3.37 -1.91 0.07
H -3.20 -0.18 -0.22
H -1.20 -1.44 -1.09
H -0.93 -2.10 0.51
H -0.49 0.27 1.39
H 0.73 2.59 -1.05
H 2.72 1.34 -1.09
H 2.73 1.84 0.66
H 2.48 -0.99 -0.43
H 2.50 -0.50 1.32
H 0.92 -0.35 0.34

20
product, 27 kJ/mol relative to the reactant
C -3.00 -0.44 0.28
C -1.68 -1.18 0.08
C -0.47 -0.32 0.44
C -0.34 0.89 -0.41
F -0.24 0.57 -1.73
N -0.33 2.08 -0.02
C 3.03 0.78 -0.24
C 3.45 -0.43 0.13
H -3.10 -0.10 1.31
H -3.85 -1.08 0.05
H -3.06 0.44 -0.36
H -1.59 -1.51 -0.95
H -1.66 -2.07 0.71
H -0.52 0.01 1.48
H -0.23 2.72 -0.81
H 2.92 1.05 -1.28
H 2.79 1.54 0.49
H 3.70 -1.19 -0.61
H 3.56 -0.70 1.17
H 0.45 -0.90 0.32

Changing bonds at start, saddle and product (Å; atoms numbered as listed): N6-C7 1.47, 2.07, 3.61; C8-H20 1.09, 1.34, 3.04; C3-H20 3.17, 1.43, 1.09


CCCC(C=O)(OC)C(C)=O → C=C1O[C@H](O)[C@@]1(CCC)OC

25
reactant, positions in Å
C 0.30 -3.16 0.77
C 0.71 -1.70 0.73
C -0.34 -0.85 0.04
C 0.00 0.65 0.01
C 1.29 0.83 -0.80
O 1.42 0.55 -1.97
O 0.25 1.04 1.33
C 0.52 2.42 1.56
C -1.20 1.40 -0.61
C -1.61 1.04 -2.02
O -1.81 2.20 0.04
H -0.65 -3.29 1.29
H 0.18 -3.56 -0.24
H 1.05 -3.77 1.28
H 0.86 -1.33 1.75
H 1.67 -1.60 0.21
H -1.30 -0.96 0.55
H -0.47 -1.18 -0.99
H 2.14 1.20 -0.20
H 1.26 2.47 2.36
H 0.93 2.90 0.67
H -0.39 2.94 1.84
H -2.23 1.84 -2.41
H -2.21 0.13 -1.97
H -0.76 0.84 -2.66

25
transition state, 258 kJ/mol above the reactant
C 0.54 -3.18 0.52
C 0.83 -1.69 0.59
C -0.31 -0.87 0.02
C -0.05 0.64 0.06
C 1.09 1.03 -0.88
O 0.99 0.74 -2.11
O 0.27 0.96 1.39
C -0.08 2.22 1.94
C -0.96 1.59 -0.73
C -1.75 1.07 -1.73
O -0.41 2.74 -0.71
H -0.35 -3.43 1.09
H 0.38 -3.50 -0.51
H 1.37 -3.76 0.93
H 1.02 -1.39 1.62
H 1.75 -1.47 0.03
H -1.23 -1.05 0.59
H -0.51 -1.18 -1.01
H 2.02 1.46 -0.53
H 0.13 2.13 3.00
H 0.51 3.03 1.51
H -1.13 2.45 1.79
H -2.17 1.75 -2.46
H -2.23 0.11 -1.60
H -0.08 0.66 -2.26

25
product, 75 kJ/mol relative to the reactant
C 0.72 -3.22 0.00
C 0.90 -1.75 0.32
C -0.24 -0.91 -0.24
C -0.13 0.57 0.05
C 0.88 1.34 -0.87
O 1.74 0.68 -1.70
O 0.00 0.72 1.43
C -0.08 2.05 1.93
C -1.16 1.41 -0.69
C -2.46 1.64 -0.61
O -0.24 1.94 -1.57
H -0.22 -3.60 0.43
H 0.69 -3.40 -1.07
H 1.53 -3.82 0.41
H 0.95 -1.60 1.40
H 1.85 -1.39 -0.08
H -1.19 -1.25 0.19
H -0.34 -1.06 -1.32
H 1.47 2.10 -0.36
H 0.04 1.97 3.01
H 0.72 2.68 1.54
H -1.04 2.50 1.69
H -2.95 2.33 -1.29
H -3.04 1.13 0.14
H 1.25 0.01 -2.18

Bond lengths, start to saddle to product (Å; atoms in order): C10-H25 1.09, 1.80, 4.34; C5-O11 3.50, 2.28, 1.45; O6-H25 2.30, 1.08, 0.96